Easiest reactions found, calculated (gas phase, electronic energies; products apart; closed-shell steps only)

Reactions of N=C1C=NC(=O)C1O

| product | reaction energy (kJ/mol) | barrier (kJ/mol) | kind |
|---|---|---|---|
| N#C/C=N\C(O)=C\O | 49 ± 2 | 292 ± 2 |  |
| NC1=C=NC(=O)C1O | 210 ± 2 | 308 ± 2 | [1,3] hydrogen shift |
| N=C/C=N\C(=O)C=O | 62 ± 2 | 414 ± 2 |  |

Reactions of C=CC(CF)(OC)N(C)O

| product | reaction energy (kJ/mol) | barrier (kJ/mol) | kind |
|---|---|---|---|
| C/C=C(/CF)OC.CN=O | 87 ± 3 | 218 ± 3 |  |
| C=CC(CF)(N=C)OC.O | -86 ± 3 | 268 ± 3 | loss of water |
| C=C/C(=C\F)N(C)O.CO | 74 ± 3 | 323 ± 3 | loss of methanol |

Reactions of CC1(F)CCC1(F)F

| product | reaction energy (kJ/mol) | barrier (kJ/mol) | kind |
|---|---|---|---|
| C=C1CCC1(F)F.F | 83 ± 2 | 276 ± 2 | loss of hydrogen fluoride |
| CC1=CCC1(F)F.F | 74 ± 2 | 286 ± 2 | loss of hydrogen fluoride |
| CC1(F)CC=C1F.F | 108 ± 2 | 304 ± 2 | loss of hydrogen fluoride |
| C=C(F)CCC(F)F | 0 ± 2 | 421 ± 2 |  |

Reactions of C=N/C(O)=N/C

| product | reaction energy (kJ/mol) | barrier (kJ/mol) | kind |
|---|---|---|---|
| C=[NH+]/C([O-])=N/C | 62 ± 2 | 153 ± 2 | [1,3] hydrogen shift |
| C=NC(=O)N=C.[H][H] | 127 ± 2 | 251 ± 2 | loss of hydrogen |
| CN=C=NCO | 25 ± 2 | 257 ± 2 | [1,3] shift of a group |

Reactions of CCC#CC/C=C/O

| product | reaction energy (kJ/mol) | barrier (kJ/mol) | kind |
|---|---|---|---|
| CC/C=C1\CC1C=O | -19 ± 1 | 227 ± 1 |  |
| CCC#CCCC=O | -38 ± 1 | 264 ± 1 | [1,3] hydrogen shift |
| CC=C=C1CC1CO | 79 ± 1 | 271 ± 1 |  |
| C#CO.C=C=CCC | 204 ± 1 | 345 ± 1 |  |

Reactions of CO[C@]1([C@H](C)C=O)CO1

| product | reaction energy (kJ/mol) | barrier (kJ/mol) | kind |
|---|---|---|---|
| CO[C@H](C=O)[C@H](C)C=O | -62 ± 2 | 193 ± 2 |  |
| CO/C(CO)=C(\C)C=O | -46 ± 2 | 219 ± 2 |  |

Reactions of N=NC1=CPSC=N1

| product | reaction energy (kJ/mol) | barrier (kJ/mol) | kind |
|---|---|---|---|
| N#N.[C-]1=CPSC=[NH+]1 | -15 ± 2 | 120 ± 2 | loss of nitrogen |
| C1=CPSCN=1.N#N | -115 ± 2 | 154 ± 2 | loss of nitrogen |
| N=NC1=NC2SP2C1 | -42 ± 3 | 169 ± 3 |  |

Reactions of C=C1NC=C1C(=O)F

| product | reaction energy (kJ/mol) | barrier (kJ/mol) | kind |
|---|---|---|---|
| C=C=C(C=N)C(=O)F | -10 ± 2 | 125 ± 2 | ring opening |
| CC1=NC=C1C(=O)F | 88 ± 2 | 290 ± 2 | [1,3] hydrogen shift |
| C=C1N=C/C1=C(\O)F | 85 ± 2 | 379 ± 2 | [1,5] hydrogen shift |